Calculated start, saddle point and product (electronic energies, gas phase; ±3 kJ/mol)

C=C(F)C(=O)C1(N)CCCO1 → C=C(F)C(=O)C(=N)CCCO

Start (Å)
C -0.686 -2.977 1.897
C -0.440 -2.178 0.867
F -0.730 -2.572 -0.387
C 0.165 -0.815 1.001
O 0.394 -0.381 2.107
C 0.421 -0.001 -0.276
N 1.249 -0.768 -1.157
C 1.026 1.375 0.018
C 0.144 2.329 -0.783
C -1.199 1.634 -0.681
O -0.891 0.246 -0.822
H -1.122 -3.952 1.749
H -0.440 -2.627 2.885
H 0.732 -1.543 -1.549
H 1.578 -0.189 -1.919
H 2.076 1.399 -0.257
H 0.947 1.579 1.083
H 0.458 2.379 -1.825
H 0.133 3.338 -0.374
H -1.662 1.820 0.293
H -1.906 1.893 -1.465

Saddle point (Å), 238 kJ/mol above the start
C -0.367 -3.115 1.972
C -0.280 -2.251 0.966
F -0.772 -2.551 -0.237
C 0.341 -0.902 1.123
O 0.676 -0.511 2.221
C 0.618 -0.038 -0.087
N 1.054 -0.683 -1.202
C 0.905 1.417 0.169
C 0.152 2.174 -0.928
C -1.228 1.528 -0.967
O -1.064 0.129 -0.751
H -0.829 -4.078 1.829
H 0.032 -2.833 2.932
H -0.249 -0.440 -1.473
H 1.584 -0.034 -1.777
H 1.980 1.589 0.131
H 0.549 1.696 1.159
H 0.659 2.055 -1.886
H 0.090 3.240 -0.717
H -1.854 1.911 -0.159
H -1.745 1.690 -1.911

Product (Å), +45 kJ/mol from the start
C -0.417 -3.127 1.548
C -0.112 -2.190 0.661
F -0.289 -2.396 -0.653
C 0.417 -0.845 1.035
O 0.294 -0.421 2.163
C 1.202 -0.057 0.016
N 1.996 -0.730 -0.720
C 1.046 1.440 0.029
C -0.029 1.931 -0.946
C -1.438 1.536 -0.547
O -1.602 0.130 -0.437
H -0.804 -4.083 1.236
H -0.273 -2.909 2.593
H -1.479 -0.271 -1.302
H 2.553 -0.109 -1.308
H 2.006 1.880 -0.244
H 0.804 1.762 1.043
H 0.186 1.550 -1.949
H 0.019 3.019 -1.007
H -1.670 1.929 0.443
H -2.159 1.955 -1.252

Bond lengths, start to saddle to product (Å; atoms in order): C6–O11 1.44, 1.82, 2.85; N7–H14 1.01, 1.35, 3.55; O11–H14 2.52, 1.23, 0.96


C=CCC1=CC(N)(S)NC1 → C=CCC1=CC(N)=[NH+]C1.[SH-] (dissociation)

Start (Å)
C -2.545 0.688 2.477
C -1.620 -0.197 2.113
C -1.596 -0.896 0.790
C -0.399 -0.554 -0.041
C 0.454 0.456 0.115
C 1.489 0.450 -0.967
N 2.829 0.563 -0.451
S 1.080 1.788 -2.241
N 1.289 -0.823 -1.617
C -0.027 -1.354 -1.254
H -2.518 1.164 3.446
H -3.356 0.956 1.813
H -0.813 -0.440 2.796
H -2.505 -0.662 0.230
H -1.603 -1.979 0.948
H 0.430 1.212 0.884
H 3.495 0.366 -1.188
H 3.011 1.506 -0.127
H 1.391 2.844 -1.480
H 1.449 -0.786 -2.612
H -0.774 -1.221 -2.047
H 0.035 -2.422 -1.031

Saddle point (Å), 54 kJ/mol above the start
C -2.343 0.745 2.589
C -1.560 -0.270 2.231
C -1.556 -0.880 0.863
C -0.279 -0.660 0.123
C 0.692 0.229 0.383
C 1.678 0.131 -0.674
N 2.869 0.754 -0.686
S 0.552 1.598 -2.639
N 1.399 -0.938 -1.433
C 0.022 -1.337 -1.174
H -2.309 1.155 3.587
H -3.038 1.189 1.889
H -0.865 -0.692 2.949
H -2.371 -0.460 0.266
H -1.743 -1.956 0.930
H 0.739 0.939 1.191
H 3.275 0.838 -1.607
H 2.846 1.649 -0.226
H 0.166 2.874 -2.526
H 1.726 -0.932 -2.388
H -0.621 -0.897 -1.948
H -0.087 -2.420 -1.150

Product (Å), -17 kJ/mol from the start
C -2.078 -0.181 3.337
C -1.220 -0.843 2.564
C -1.465 -1.151 1.120
C -0.515 -0.461 0.197
C 0.382 0.497 0.480
C 1.048 0.866 -0.767
N 1.986 1.771 -0.939
S 2.207 1.360 -3.992
N 0.560 0.138 -1.754
C -0.458 -0.765 -1.274
H -1.862 0.019 4.376
H -3.025 0.172 2.948
H -0.278 -1.186 2.979
H -2.485 -0.866 0.848
H -1.393 -2.229 0.947
H 0.586 0.943 1.440
H 2.331 1.894 -1.923
H 2.324 2.298 -0.157
H 3.204 0.467 -3.932
H 0.943 0.299 -2.729
H -1.416 -0.577 -1.762
H -0.182 -1.806 -1.457

Changing bonds at start, saddle and product (Å; atoms numbered as listed): C6–S8 1.89, 2.70, 3.46